Loss of formaldehyde, calculated reaction energy (electronic energies, gas phase; products apart; closed-shell steps only; machine-learned potential)

(reaction energy; kcal/mol)
C#CC(/C=N/C)CO → C#C/C=C/NC.C=O: 20.7 ± 0.6
CN(CO)C[SiH3] → C=O.CNC[SiH3]: 19.2 ± 0.4
CN(CO)C(C)(O)S → C=O.CNC(C)(O)S: 17.7 ± 0.6
C#CC(N)(OC)C(C)C → C=C=C(N)C(C)C.C=O: 9.2 ± 0.7
CPC/C(N)=N/CO → C=O.CPCC(=N)N: 17.2 ± 0.6
CC/C(C#CC(=S)CO)=N\C → C=O.CC/C(C=C=C=S)=N\C: 23.9 ± 0.8
COC1CCC=C1CCN → C=O.NCCC1=CCCC1: 11.1 ± 0.7
C=C=C(CS)OCO → C=C=C(O)CS.C=O: 16.7 ± 0.6
CC(O)C=C=COCO → C=O.CC(O)C=C=CO: 16.2 ± 0.4
CON(C=O)C(C)O → C=O.CC(O)/N=C\O: -13.2 ± 0.6
OCSC1C=CC1 → C=CCC=S.C=O: 11.3 ± 0.5
CNOCOC(N)=O → C=O.CNOC(N)=O: 17.1 ± 0.6
COCCC(C)CC=O → C=C(C)CCOC.C=O: 31.1 ± 0.4
C=C(CSC)OC → C=CCSC.C=O: 16.1 ± 0.5
COCN(C)C(=O)ON → C/N=C(/OC)ON.C=O: 41.0 ± 0.6